Isomers, calculated energies in kcal/mol (electronic energies, gas phase; best shapes found; machine-learned potential)

isomer,energy
CSC(=O)N1CCSC1,0.0
C=CN(CS)C(=O)SC,13.7 ± 0.6
C=CN1CSC1(O)SC,39.9 ± 0.6
C/C=[N+](\C[S-])C(=O)SC,47.0 ± 0.6
C=CN(C[S-])C(=O)[SH+]C,66.9 ± 0.6

isomer,energy
CCCCCNC=O,0.0
CC[C@H]1CCN[C@@H]1O,9.1 ± 0.6
CCC(C=O)CCN,14.9 ± 0.6

isomer,energy
C[C@H]1CC[C@H](O)C1,0.0
CC(C)CCC=O,5.5 ± 0.3
CC(C)C/C=C/O,13.4 ± 0.3
C=COCC(C)C,20.8 ± 0.3

isomer,energy
CCB(C)Cl,0.0
CC(C)BCl,13.6 ± 0.3
CBC(C)Cl,36.2 ± 0.3